Calculated reactions, lowest barriers found (electronic energies, gas phase; reactants and products apart; closed-shell steps only; machine-learned potential)

Start: CC[C@H]1C=C[C@]1(C)N

| product | reaction energy (eV) | barrier (eV) |
|---|---|---|
| CC/C=C/C=C(\C)N | -0.70 ± 0.02 | 1.15 ± 0.02 |
| C=CC(CC)C(C)=N | -0.59 ± 0.02 | 2.72 ± 0.03 |
| CCC/C=C\C(C)=N | -0.63 ± 0.02 | 3.58 ± 0.03 |

* * *

Start: C#CCCC(O)[Si](C)(C)C

| product | reaction energy (eV) | barrier (eV) |
|---|---|---|
| C=C(O)[Si](C)(C)C.C=C=C | 0.73 ± 0.03 | 2.19 ± 0.03 |
| C=C1CCC([Si](C)(C)C)O1 | -1.22 ± 0.03 | 2.45 ± 0.03 |
| C#CC/C=C/[Si](C)(C)C.O | 0.40 ± 0.03 | 2.97 ± 0.03 |
| C[Si](C)(C)C1CCC=CO1 | -1.23 ± 0.03 | 3.37 ± 0.09 |
| C=C=CCC(O)[Si](C)(C)C | -0.04 ± 0.03 | 3.52 ± 0.09 |
| C=C1C[C@H]1[C@@H](O)[Si](C)(C)C | 0.17 ± 0.03 | 3.76 ± 0.09 |
| C#CCC.C[Si](C)(C)C=O | 0.80 ± 0.03 | 4.00 ± 0.03 |

* * *

Start: ON1CO[C@H]2[SiH2][C@H]21

| product | reaction energy (eV) | barrier (eV) |
|---|---|---|
| O[SiH2]C1C=NCO1 | -4.08 ± 0.02 | 0.86 ± 0.02 |

* * *

Start: Bc1cc[nH]c1CC

| product | reaction energy (eV) | barrier (eV) |
|---|---|---|
| BC1=CC=NC1CC | 0.90 ± 0.02 | 2.23 ± 0.02 |
| BC1=CCN=C1CC | 0.77 ± 0.02 | 2.32 ± 0.02 |
| CCC1=C2BC2CN1 | 2.35 ± 0.03 | 4.08 ± 0.03 |
| BC1=CCN/C1=C\C | 1.12 ± 0.02 | 4.09 ± 0.02 |

* * *

Start: CC/C=C(\C)SC#N

| product | reaction energy (eV) | barrier (eV) |
|---|---|---|
| CC#CCC.N=C=S | 1.16 ± 0.02 | 2.38 ± 0.02 |
| C=C=CCC.N=C=S | 1.31 ± 0.02 | 2.52 ± 0.02 |

* * *

Start: COC(S)CCl

| product | reaction energy (eV) | barrier (eV) |
|---|---|---|
| CO.S=CCCl | 0.83 ± 0.02 | 1.74 ± 0.02 |
| COC1CS1.Cl | 0.66 ± 0.02 | 2.67 ± 0.02 |
| CO/C=C\Cl.S | 0.98 ± 0.02 | 2.70 ± 0.02 |
| COCC(S)Cl | 0.16 ± 0.02 | 2.83 ± 0.02 |
| C=C(S)OC.Cl | 0.70 ± 0.02 | 2.84 ± 0.02 |
| CO.S/C=C\Cl | 0.75 ± 0.02 | 3.18 ± 0.02 |
| CO.S/C=C/Cl | 0.86 ± 0.02 | 3.19 ± 0.02 |
| COC(=S)CCl.[H][H] | 0.92 ± 0.02 | 3.47 ± 0.02 |
| CCl.COC=S | 0.45 ± 0.02 | 3.62 ± 0.09 |

* * *

Start: C1CC12OP2.CC(F)(Cl)ON

| product | reaction energy (eV) | barrier (eV) |
|---|---|---|
| CC(F)(Cl)OP1OC12CC2.N | -2.82 ± 0.03 | 1.68 ± 0.03 |

* * *

Start: CC(C)CC[Cl+]C(C)(C)C

| product | reaction energy (eV) | barrier (eV) |
|---|---|---|
| CC(C)CC[Cl+]CC(C)C | 0.38 ± 0.03 | 1.08 ± 0.03 |
| C[Cl+]C(C)(C)CCC(C)C | 0.33 ± 0.03 | 4.19 ± 0.03 |

* * *

Start: NC(=O)PC1(F)C=CON1

| product | reaction energy (eV) | barrier (eV) |
|---|---|---|
| Fc1ccon1.NC(O)=P | 0.64 ± 0.03 | 1.30 ± 0.03 |
| N=C(F)C(C=O)PC(N)=O | -1.77 ± 0.03 | 1.49 ± 0.09 |
| NC(=O)PN/C(F)=C\C=O | -2.08 ± 0.03 | 1.63 ± 0.03 |
| N/C(O)=P\C1(F)C=CON1 | 0.60 ± 0.03 | 2.01 ± 0.03 |
| NC(=O)P1NC1(F)CC=O | -1.45 ± 0.03 | 2.45 ± 0.04 |
| N.O=C=PC1(F)C=CON1 | 1.06 ± 0.03 | 2.63 ± 0.03 |
| N=C1O[C@H]2C[C@](F)(NO2)P1 | 0.45 ± 0.03 | 2.96 ± 0.03 |

* * *

Start: CC(=S)[C@H]1C(=S)NC[C@H]1N

| product | reaction energy (eV) | barrier (eV) |
|---|---|---|
| C/C(S)=C\C(=S)NCC=N | 0.73 ± 0.03 | 1.58 ± 0.03 |
| C[C@@]1(S)N[C@@H]2CNC(=S)[C@@H]21 | 0.39 ± 0.03 | 1.72 ± 0.03 |
| CC(=S)[C@H]1C(S)=NC[C@H]1N | 0.48 ± 0.03 | 1.81 ± 0.03 |
| C=C(S)[C@H]1C(=S)NC[C@H]1N | 0.20 ± 0.03 | 2.69 ± 0.03 |
| CNC(=S)C(C=N)C(C)=S | 0.64 ± 0.03 | 4.51 ± 0.03 |

* * *

Start: C=NC#C/N=N/C(C)=N

| product | reaction energy (eV) | barrier (eV) |
|---|---|---|
| CC(=N)N1CN=C=C=N1 | 1.31 ± 0.03 | 2.11 ± 0.03 |

* * *

Start: C=NN1[C@H](N)[C@@](C)(CC)[C@@H]1O

| product | reaction energy (eV) | barrier (eV) |
|---|---|---|
| CC[C@](C)(C=N)[C@H](O)/N=N/C | 0.01 ± 0.03 | 1.81 ± 0.03 |
| C=[N+]1[N-][C@@H](O)[C@](C)(CC)[C@H]1N | 0.07 ± 0.03 | 2.06 ± 0.04 |
| C=NN[C@H](N)[C@](C)(C=O)CC | -0.16 ± 0.03 | 2.09 ± 0.03 |
| CC[C@]1(C)[C@H]2NCNN2[C@H]1O | 0.08 ± 0.03 | 3.03 ± 0.03 |
| C=NN(C=O)[C@H](N)[C@@H](C)CC | -0.45 ± 0.03 | 4.03 ± 0.03 |